Isomers, calculated energies in kcal/mol (gas phase, electronic energies; best shapes found; from a machine-learned potential, ±0.7 kcal/mol)

| isomer | energy |
|---|---|
| CCC(=O)[SiH2]OCP=N | 0 |
| C/C=C1/ONP(C)O[SiH2]1 | 1 |
| C/C=C1/ONPCO[SiH2]1 | 33 |
| C=PNO/C(=C/C)[SiH2]O | 34 |

| isomer | energy |
|---|---|
| CC1=C(F)[C@@](C)(O)N[C@@H]1C | 0 |
| CC(=O)/C(F)=C(/C)C(C)N | 5 |
| C/C(N)=C(C)\C(F)=C(\C)O | 9 |
| C=C(N)/C(C)=C(/F)C(C)O | 15 |
| CC(=O)[C@@H](F)[C@]1(C)N[C@@H]1C | 16 |
| C/C(O)=C(\F)[C@@]1(C)N[C@H]1C | 20 |
| C/C(O)=C(\F)[C@@]1(C)C[C@H]1N | 25 |